Computed reactions and their energies (gas phase, no zero-point energy; reactants and products apart; closed-shell steps only; machine-learned potential)

Nc1ccc([CH:1]2C=C[NH:2]C=C2)cc1>>Nc1ccc([C-:1]2C=C[NH2+:2]C=C2)cc1
broken C1-H3; formed N2-H3
ΔE = 44 ± 1 kcal/mol

Nc1ccc(C2[CH:2]=[CH:1][NH:4]C=[CH:3]2)cc1>>Nc1ccc([C@@H]2[C@@H:2]3[CH2:1][N:4]=C[C@H:3]23)cc1
broken N4-H5; formed C1-H5, C2-C3
ΔE = 11 ± 1 kcal/mol

C1=CC(c2ccc([NH2:2])[cH:1]c2)C=CN1>>C1=CC(C2=C[CH2:1]C(=[NH:2])C=C2)C=CN1
broken N2-H3; formed C1-H3
ΔE = 26 ± 1 kcal/mol

* * *

C[CH2:1][C:2]1(C)[SiH2]OC[O:3]1>>C/[CH:1]=[C:2](/C)[SiH2]OC[OH:3]
broken C1-H4, C2-O3; formed O3-H4
ΔE = 3 ± 1 kcal/mol

CC[C:1]1([CH3:2])[SiH2]OC[O:3]1>>CC[C:1]([SiH2]OC[OH:3])=[CH2:2]
broken C1-O3, C2-H4; formed O3-H4
ΔE = 5 ± 1 kcal/mol

CCC1(C)O[CH2:1][O:2][SiH2:3]1>>CCC(C)(O[CH3:1])[SiH:3]=[O:2]
broken C1-O2, Si3-H4; formed C1-H4
ΔE = 22 ± 1 kcal/mol

CCC1(C)[O:1][CH2:2]O[SiH2:3]1>>CCC(C)([OH:1])[SiH-:3][O+]=[CH2:2]
broken O1-C2, Si3-H4; formed O1-H4
ΔE = 64 ± 1 kcal/mol

C[CH2:1][C:2]1([CH3:3])OCO[SiH2]1>>C1O[SiH2][C:2](=[CH2:3])O1.C[CH3:1]
broken C1-C2, C3-H4; formed C1-H4
ΔE = 22 ± 1 kcal/mol

* * *

C#CC1C[O:1][CH2:2]1.C1CN([SH:3])CO1>>C#CC(C[OH:1])[CH2:2][S:3]N1CCOC1
broken O1-C2, S3-H4; formed O1-H4, C2-S3
ΔE = -34 ± 1 kcal/mol

* * *

C1=C[CH:2]([CH2:3]C=[CH2:4])C=[CH:1]N1>>C1=C[CH:2]=C[CH:1]([CH2:4]C=[CH2:3])N1
broken C2-C3; formed C1-C4
ΔE = 2 ± 1 kcal/mol

C1=C[NH:2]C=[CH:1]C1C[CH:3]=[CH2:4]>>C1=C[N:2]=C[C@H:1]2[C@@H]1C[CH2:3][CH2:4]2
broken N2-H5; formed C1-C4, C3-H5
ΔE = -15 ± 1 kcal/mol

C1=CC([CH2:3]C=[CH2:4])[CH:1]=[CH:2]N1>>C1=C[C@@H]2[C@H:1]([CH2:2]N1)[CH2:4]C=[CH:3]2
broken C3-H5; formed C1-C4, C2-H5
ΔE = -13 ± 1 kcal/mol

* * *

Br[C:4]1=C([SH:3])CO1.C=C1CC1[N:1]=[S:2]>>C=C1C[C@@H]1[NH:1][S:2][C@:4]1(Br)OCC1=[S:3]
broken S3-H5; formed N1-H5, S2-C4
ΔE = -40 ± 2 kcal/mol

C=C1CC1[N:1]=[S:2].SC1=[C:3](Br)O[CH2:4]1>>C=C1C[C@@H]1[NH:1][S:2][C@@:3]1(Br)O[CH:4]=C1S
broken C4-H5; formed N1-H5, S2-C3
ΔE = -34 ± 2 kcal/mol

* * *

C/C(=C(/F)Br)[CH:1]([CH3:2])[F:3]>>C/C(=C(/F)Br)[CH:1]=[CH2:2].[FH:3]
broken C1-F3, C2-H4; formed F3-H4
ΔE = 12 ± 1 kcal/mol

C/C(=[C:1](/F)Br)[CH:2](C)[F:3]>>C/C([C:1](F)(Br)[F:3])=[CH:2]/C
broken C2-F3; formed C1-F3
ΔE = -6 ± 1 kcal/mol

C/[C:1](C(F)[CH3:3])=[C:2](/F)Br>>C[C@:1]1([C@@H:2](F)Br)[C@@H](F)[CH2:3]1
broken C3-H4; formed C1-C3, C2-H4
ΔE = 7 ± 1 kcal/mol

C/[C:1](=[C:2](/F)[Br:3])[CH:4](C)F>>C/[C:1](=[C:2](/F)[CH:4](C)F)[Br:3]
broken C1-C4, C2-Br3; formed C1-Br3, C2-C4
ΔE = 0 ± 1 kcal/mol

C/[C:1](=C(/F)Br)[CH:2](F)[CH3:3]>>C/[C:1](=C(/F)Br)[CH2:3][CH2:2]F
broken C1-C2, C3-H4; formed C1-C3, C2-H4
ΔE = 3 ± 1 kcal/mol